Calculated reaction energies (gas phase, no zero-point energy; reactants and products apart; closed-shell steps only)

Reactant: C=C(O)N(C)CP
Product: C=C=O.CNCP
Reaction energy: 17.1 ± 0.5 kcal/mol

Reactant: C=C(O)N(C)CP
Product: C/N=C(\C)O.C=P
Reaction energy: 5.7 ± 0.5 kcal/mol

Reactant: C=C(O)N(C)CP
Product: CC(=O)N(C)CP
Reaction energy: -24.9 ± 0.5 kcal/mol

Reactant: C=C(O)N(C)CP
Product: C/C(O)=[N+](/C)[CH-]P
Reaction energy: 29.6 ± 0.5 kcal/mol

Reactant: C=C(O)N(C)CP
Product: C=C(O)NC.C=P
Reaction energy: 16.7 ± 0.5 kcal/mol

Reactant: C=C(O)N(C)CP
Product: CN1CPCC1O
Reaction energy: -18.3 ± 0.5 kcal/mol

Reactant: C=C(O)N(C)CP
Product: C#CN(C)CP.O
Reaction energy: 37.7 ± 0.5 kcal/mol

Reactant: CSC1=C(O)C1.OC1OO1
Product: CSC1=CC1(O)OC(O)O
Reaction energy: -88.1 ± 0.7 kcal/mol

Reactant: C/C=C1/COCS1
Product: CC1COCC1=S
Reaction energy: -2.5 ± 0.5 kcal/mol

Reactant: C/C=C1/COCS1
Product: C=C(CC)SC=O
Reaction energy: -5.3 ± 0.5 kcal/mol

Reactant: C/C=C1/COCS1
Product: C=CC(=S)COC
Reaction energy: 18.3 ± 0.5 kcal/mol

Reactant: C/C=C1/COCS1
Product: CC1=CCOCS1
Reaction energy: -1.6 ± 0.5 kcal/mol

Reactant: COCCN=S.COP
Product: COCCN(P)SOC
Reaction energy: -23.0 ± 2.1 kcal/mol

Reactant: CN(S)[C@H]1O[C@@]1(C)S
Product: CC(=S)C=O.CNS
Reaction energy: 1.2 ± 0.6 kcal/mol

Reactant: CN(S)[C@H]1O[C@@]1(C)S
Product: CC(=S)C(O)[NH+](C)[S-]
Reaction energy: -7.9 ± 0.6 kcal/mol

Reactant: CN(S)[C@H]1O[C@@]1(C)S
Product: CC(=S)C(O)N(C)S
Reaction energy: -11.8 ± 0.6 kcal/mol

Reactant: CN=C1COC1.FCC(=S)Cl
Product: CNC1(S/C(Cl)=C/F)COC1
Reaction energy: -14.7 ± 0.8 kcal/mol

Reactant: CN=C1COC1.FCC(=S)Cl
Product: C=NC1(C(S)(Cl)CF)COC1
Reaction energy: -18.4 ± 0.8 kcal/mol

Reactant: CN=C1COC1.FCC(=S)Cl
Product: CN(SC(Cl)CF)C1=COC1
Reaction energy: -1.7 ± 0.8 kcal/mol

Reactant: CN=C1COC1.FCC(=S)Cl
Product: C/N=C1/COCC(Cl)(CF)S1
Reaction energy: -45.3 ± 0.8 kcal/mol

Reactant: CC[C@H]1OC(=O)CC(=S)[C@@H]1C
Product: C/C=C\C(C)C(=S)CC(=O)O
Reaction energy: 8.4 ± 0.8 kcal/mol

Reactant: CCC1=C(P)C1.NCS[SiH2]N
Product: CC[C-]1CC1(P)[NH2+][SiH2]SCN
Reaction energy: 43.2 ± 0.8 kcal/mol